Calculated reactions, lowest barriers found (gas phase, no zero-point energy; products apart; machine-learned potential)

reactant: N#CCCOC(=O)OCCO
product: N#CCCO.O=C1OCCO1
reaction energy: +9.6 ± 0.8 kcal/mol
barrier: 52.2 ± 0.8 kcal/mol

reactant: N#CCCOC(=O)OCCO
product: C=CO.N#CCCOC(=O)O
reaction energy: +11.9 ± 0.8 kcal/mol
barrier: 53.8 ± 0.8 kcal/mol

reactant: N#CCCOC(=O)OCCO
product: C=CC#N.O=C(O)OCCO
reaction energy: +14.7 ± 0.8 kcal/mol
barrier: 70.9 ± 0.8 kcal/mol

reactant: N#CCCOC(=O)OCCO
product: OCCOC1(O)N=C=CCO1
reaction energy: +71.2 ± 0.8 kcal/mol
barrier: 76.4 ± 0.8 kcal/mol

reactant: N#CCCOC(=O)OCCO
product: C=O.COC(=O)OCCC#N
reaction energy: +20.9 ± 0.8 kcal/mol
barrier: 99.6 ± 0.8 kcal/mol

reactant: O=C(OCCO)OCB(O)O
product: O=C(O)OCB(O)OCCO
reaction energy: +1.6 ± 0.8 kcal/mol
barrier: 48.7 ± 0.8 kcal/mol

reactant: O=C(OCCO)OCB(O)O
product: OCCOC1(O)OCB(O)O1
reaction energy: +12.9 ± 0.8 kcal/mol
barrier: 49.9 ± 0.8 kcal/mol

reactant: O=C(OCCO)OCB(O)O
product: C=CO.O=C(O)OCB(O)O
reaction energy: +9.3 ± 0.8 kcal/mol
barrier: 52.0 ± 0.8 kcal/mol

reactant: O=C(OCCO)OCB(O)O
product: O=C1OCCO1.OCB(O)O
reaction energy: +8.6 ± 0.8 kcal/mol
barrier: 54.2 ± 0.8 kcal/mol

reactant: O=C(OCCO)OCB(O)O
product: O=C1OCB(O)O1.OCCO
reaction energy: +14.5 ± 0.8 kcal/mol
barrier: 62.1 ± 0.8 kcal/mol

reactant: O=C(OCCO)OCB(O)O
product: O=C1CO1.OCCOB(O)O
reaction energy: +20.1 ± 0.8 kcal/mol
barrier: 69.6 ± 0.8 kcal/mol

reactant: O=C(OCCO)OCB(O)O
product: C=COC(=O)OCB(O)O.O
reaction energy: +13.7 ± 0.8 kcal/mol
barrier: 73.8 ± 0.8 kcal/mol

reactant: O=C(OCCO)OCB(O)O
product: C=O.COC(=O)OCB(O)O
reaction energy: +18.7 ± 0.8 kcal/mol
barrier: 92.2 ± 0.8 kcal/mol

reactant: O=C(OCCO)OCB(O)O
product: O=CCO.O[C]OCB(O)O
reaction energy: +63.0 ± 0.8 kcal/mol
barrier: 106.3 ± 0.8 kcal/mol

reactant: CCCOC(=O)OCC
product: C=C.CCCOC(=O)O
reaction energy: +17.9 ± 0.4 kcal/mol
barrier: 51.6 ± 0.4 kcal/mol

reactant: CCCOC(=O)OCC
product: C=CC.CCOC(=O)O
reaction energy: +15.2 ± 0.4 kcal/mol
barrier: 51.9 ± 0.4 kcal/mol

reactant: CCCOC(=O)OCC
product: CCOC(=O)CCCO
reaction energy: +5.2 ± 0.4 kcal/mol
barrier: 98.9 ± 0.4 kcal/mol

reactant: CCCOC(=O)OCC
product: C=O.CCOC(=O)CC
reaction energy: +23.7 ± 0.4 kcal/mol
barrier: 110.9 ± 0.4 kcal/mol